Calculated relative energies of isomers, eV (gas phase, no zero-point energy; best shapes found)

CO[C@]1(Br)CC(=O)[C@@H]1C  0.00
CO/C(Br)=C(\C)C(C)=O  0.03 ± 0.03
COC1(Br)CC(O)=C1C  0.37 ± 0.03
C/C(O)=C(/C)C1(Br)CO1  0.46 ± 0.03
C=C(O)/C(C)=C(\Br)OC  0.51 ± 0.03
C=C1O[C@]1(C)[C@H](Br)OC  1.13 ± 0.03

---

C[C@@H](CN)[C@H](C)C(=O)Cl  0.00
C[C@@H](CN)C(=O)[C@H](C)Cl  0.21 ± 0.03
CC(CN)C(=O)CCCl  0.22 ± 0.03
C/C(CN)=C(/O)C(C)Cl  0.50 ± 0.03

---

O=C=CC(=O)N=C=S  0.00
O=C=C=C(O)N=C=S  1.06 ± 0.02
O=C=C=C=NC(O)=S  1.21 ± 0.02
O=C=C1C(=S)N=C1O  1.52 ± 0.02
O=C(C#CO)N=C=S  1.68 ± 0.02
N#CSC(=O)C#CO  1.87 ± 0.02

---

CCC1(C#N)CCCS1  0.00
C/C=C(\C#N)CCCS  0.68 ± 0.03
C=CCC(S)(C#N)CC  0.91 ± 0.03
C=CCSC(=C=N)CC  2.00 ± 0.03

---

CC1=CC(C)(O)CCS1  0.00
CC1=C[C@](C)(O)[C@@H](C)S1  0.00
C=C1CC(C)(O)CCS1  0.14 ± 0.03
C=CC(C)(O)CC(C)=S  0.88 ± 0.03
C=C[C@]1(C)C[C@](C)(S)O1  1.20 ± 0.03
CC(=S)C[C@]1(C)O[C@H]1C  1.24 ± 0.03

---

C1=CCOP=C1  0.00
C1=C2CCOP12  1.44 ± 0.02
O=CC1CC1=P  1.67 ± 0.02
C1=C2POCC12  2.22 ± 0.02
C1#[PH]OCC=C1  2.70 ± 0.09